Easiest reactions found, calculated (gas phase, electronic energies; reactants and products apart)

Start: CC[C@@](N)(O[C@H](F)SC)SC

| product | barrier (kcal/mol) | reaction energy (kcal/mol) | kind |
|---|---|---|---|
| CCC(=N)SC.CSC(O)F | 32.2 ± 0.8 | +8.1 ± 0.8 |  |
| C/C=C(\N)SC.CSC(O)F | 38.8 ± 0.8 | +15.0 ± 0.8 |  |
| CCC(=N)OC(F)SC.CS | 54.8 ± 0.8 | +12.1 ± 0.8 | loss of methanethiol |
| CCC(N)=S.COC(F)SC | 77.1 ± 0.8 | +9.6 ± 0.8 |  |

Start: CCC1(O)OCNCO1

| product | barrier (kcal/mol) | reaction energy (kcal/mol) | kind |
|---|---|---|---|
| CCC(=O)OCNCO | 36.1 ± 0.6 | -8.6 ± 0.6 |  |
| C=NCOC(=O)CC.O | 42.8 ± 0.7 | +6.5 ± 0.6 | loss of water |
| CC.O=C1OCNCO1 | 86.7 ± 0.6 | +0.5 ± 0.6 | loss of ethane |

Start: S=C(S)CC#CCl

| product | barrier (kcal/mol) | reaction energy (kcal/mol) | kind |
|---|---|---|---|
| C=C=CCl.S=C=S | 36.9 ± 0.5 | -10.0 ± 0.5 |  |
| Sc1ccc(Cl)s1 | 40.9 ± 0.5 | -48.1 ± 0.5 |  |
| SC1C=C=C(Cl)S1 | 47.8 ± 0.5 | +23.1 ± 0.5 |  |
| SC(S)=CC#CCl | 52.0 ± 0.5 | +3.2 ± 0.5 | [1,3] hydrogen shift |
| CC#CCl.S=C=S | 75.4 ± 0.5 | -7.6 ± 0.5 |  |

Start: C#CC(F)N=C.CC1=NNC1

| product | barrier (kcal/mol) | reaction energy (kcal/mol) | kind |
|---|---|---|---|
| C=N[C@@H](F)/C=C/[C@]1(C)CN=N1 | 28.2 ± 0.8 | -42.8 ± 0.8 | addition |
| C#C[C@@H](F)NC[C@@]1(C)CN=N1 | 29.3 ± 0.8 | -25.8 ± 0.8 | addition |
| C=N[C@@H](F)C(=C)[C@]1(C)CN=N1 | 32.2 ± 0.8 | -42.1 ± 0.8 | addition |
| C=NC(F)/C=C/N1NC=C1C | 39.0 ± 0.8 | -31.5 ± 0.8 | addition |

Start: N=CC#CN=S.O=C1NSC1Br

| product | barrier (kcal/mol) | reaction energy (kcal/mol) | kind |
|---|---|---|---|
| N=CC1=C=NSO[C@@]12NS[C@H]2Br | 20.0 ± 2.2 | -11.4 ± 2.2 | [4+2] cycloaddition |
| N=CC1=C=NSO[C@@]12NS[C@@H]2Br | 21.8 ± 2.2 | -6.1 ± 2.2 | [4+2] cycloaddition |

Start: O=C1[C@@H]2S[C@]12F.Oc1co[nH]os1

| product | barrier (kcal/mol) | reaction energy (kcal/mol) | kind |
|---|---|---|---|
| O=C(NO/C=C(/O)S[O-])C1(F)C=[S+]1 | 18.1 ± 0.9 | -55.6 ± 2.2 |  |